Lowest calculated barriers found (gas phase, no zero-point energy; products apart; machine-learned potential, ±0.02 eV)

From CSC(CO)C(=O)F
- C=O.CS/C=C(\O)F: ΔE +1.86 eV; activation energy 2.12 eV
- C=C(SC)C(=O)F.O: ΔE +0.47 eV; activation energy 2.43 eV
- C=S.OC/C=C(/O)F: ΔE +2.13 eV; activation energy 2.47 eV
- CS[C@H]1CO[C@@]1(O)F: ΔE +0.72 eV; activation energy 2.49 eV
- C=S.OC/C=C(\O)F: ΔE +1.99 eV; activation energy 2.53 eV
- CSC(=C=O)CO.F: ΔE +1.23 eV; activation energy 2.62 eV
- CS/C(CO)=C(/O)F: ΔE +0.82 eV; activation energy 3.48 eV
- OC[C@H]1SC[C@]1(O)F: ΔE +0.53 eV; activation energy 3.85 eV
- C=O.CSCC(=O)F: ΔE +0.85 eV; activation energy 4.22 eV

---

From C=C(O)/C(CS)=C(\Br)CF
- OC1=C(CS)C(Br)(CF)C1: ΔE -0.29 eV; activation energy 1.69 eV

---

From CC[C@H]1CC[BH2-][C@@H]1C#[O+]
- CC[C@H]1CCB[C@@H]1C=O: ΔE -0.86 eV; activation energy 0.45 eV